Calculated relative energies of isomers, kJ/mol (electronic energies, gas phase; best shapes found; ±2 kJ/mol)

CC1=CC(=O)C(C)N1  0
CC1=CC(=O)C(N)C1  16
C/C=C1/NC(C)C1=O  129
CC#CC(=O)C(C)N  162
CC#C/C(O)=C(/C)N  180

C[C@@H]1C(=S)NCN[C@@]1(C)S  0
C[C@@H]1C(S)=NCN[C@@]1(C)S  35
CC1=C(S)NCNC1(C)S  60
C[C@H]1[C@@]2(C)NCN[C@]1(S)S2  76
C[C@@H]1C(=S)NC[NH2+][C@@]1(C)[S-]  94

FC(Cl)c1cccs1  0
F/C(Cl)=C1\C=CCS1  71
F/C=C1/SC=CC1Cl  86

CC1=C(C(=O)Cl)SSC1C  0
CC1=C(C)/C(=C(/O)Cl)SS1  61
C/C(S)=C(\C)C(=S)C(=O)Cl  81
CC(=S)/C(C)=C(/S)C(=O)Cl  84
CC(=S)/C(C)=C1/SC1(O)Cl  152
CC(=S)[C@@]1(C)C(=S)[C@]1(O)Cl  227

CCBC(C)N  0
CC[BH2-]CC=[NH2+]  64
CC[BH-]1CC1[NH3+]  127

F[C@@H]1CCC[C@H]1Cl  0
C=C(CC)C(F)Cl  63
C=CCCC(F)Cl  68
FCCC/C=C/Cl  74
FC(Cl)C1CCC1  78